Easiest reactions found, calculated (gas phase, electronic energies; reactants and products apart; closed-shell steps only)

From C=C(Cl)C(=C=O)C(=O)F

| product | barrier (kcal/mol) | reaction energy (kcal/mol) |
|---|---|---|
| O=C(F)C1=C(Cl)CC1=O | 31.1 ± 0.6 | +6.8 ± 0.6 |
| O=C1C2=C(F)OCC12Cl | 78.1 ± 0.7 | +65.1 ± 0.6 |
| O=C1OC2(F)CC(Cl)=C12 | 83.8 ± 0.6 | +51.5 ± 0.6 |
| C=C(Cl)C(F)=C=O.[C-]#[O+] | 109.2 ± 0.7 | +36.7 ± 0.6 |


From CC(C)(C)C(N)N

| product | barrier (kcal/mol) | reaction energy (kcal/mol) |
|---|---|---|
| CC(C)(C)C=N.N | 56.2 ± 0.5 | +11.8 ± 0.5 |
| C.CC(C)(N)C=N | 112.8 ± 0.5 | +15.6 ± 0.5 |


From C#COSC.O=C1S[C@H]2S[C@@H]12

| product | barrier (kcal/mol) | reaction energy (kcal/mol) |
|---|---|---|
| CSOC1=CC(=O)[C@@H]2S[C@@H]2S1 | 28.6 ± 0.8 | -68.0 ± 0.8 |


From C/N=C(/N)CC[SiH3]

| product | barrier (kcal/mol) | reaction energy (kcal/mol) |
|---|---|---|
| CNC(=N)CC[SiH3] | 43.9 ± 0.5 | -2.0 ± 0.5 |
| CNC1(N)CC[SiH2]1 | 52.3 ± 0.5 | +11.4 ± 0.5 |
| C=NC(=C)N.C[SiH3] | 80.0 ± 0.5 | +25.8 ± 0.5 |


From C#C/C(Cl)=C1\CC=CN=C1C

| product | barrier (kcal/mol) | reaction energy (kcal/mol) |
|---|---|---|
| C=C=C(Cl)c1cccnc1C | 35.2 ± 0.8 | -30.7 ± 0.8 |
| C#C/C(Cl)=C1\C=CC=NC1C | 46.8 ± 0.8 | -3.7 ± 0.8 |
| C#C/C(Cl)=C1\[C@H]2CC=N[C@@]12C | 52.7 ± 0.8 | +21.4 ± 0.8 |
| C#C[C@@]1(Cl)[C@H]2C(C)=NC=C[C@H]21 | 58.0 ± 0.8 | +5.7 ± 0.8 |


From CCOC#C/N=C(/NO)OC

| product | barrier (kcal/mol) | reaction energy (kcal/mol) |
|---|---|---|
| C=C.CO/C(=N\C=C=O)NO | 35.9 ± 0.8 | -10.6 ± 0.8 |
| CCOC(C)=C=NC(=O)NO | 55.0 ± 0.8 | -41.0 ± 0.8 |


From FCP1CO1

| product | barrier (kcal/mol) | reaction energy (kcal/mol) |
|---|---|---|
| [CH2-]/[O+]=P\CF | 41.3 ± 2.0 | +31.2 ± 2.0 |
| C=POCF | 52.5 ± 0.4 | -14.1 ± 0.3 |
| FP1COC1 | 54.3 ± 0.4 | -13.6 ± 0.3 |
| O=CPCF | 59.1 ± 2.0 | -1.4 ± 0.3 |
| OC/P=C/F | 59.4 ± 0.4 | +8.7 ± 0.3 |
| OC/P=C\F | 61.3 ± 0.4 | +8.0 ± 0.3 |


From C=C(NCF)SC=O

| product | barrier (kcal/mol) | reaction energy (kcal/mol) |
|---|---|---|
| O=CCC(=S)NCF | 31.7 ± 0.6 | -8.7 ± 0.6 |
| C=C=NCF.OC=S | 40.5 ± 0.6 | +31.6 ± 0.6 |
| C=NC(=C)SC=O.F | 53.3 ± 0.6 | +18.3 ± 0.6 |
| OC1C/C(=N\CF)S1 | 58.1 ± 0.6 | +3.2 ± 0.6 |
| C=C=NCF.O=CS | 68.2 ± 0.6 | +30.7 ± 0.6 |
| C=C(S)N(C=O)CF | 71.5 ± 0.6 | -3.8 ± 0.6 |